Computed activation energies (gas phase, no zero-point energy; closed-shell steps only; from a machine-learned potential)

**CC(=O)O[C@@H]1O[C@@H]1C**
* CC(=O)OC(C)C=O, barrier 35.8 ± 0.3 kcal/mol
* C=CC(O)OC(C)=O, barrier 58.1 ± 0.3 kcal/mol
* CC(=O)COC(C)=O, barrier 60.5 ± 2.0 kcal/mol
* CCC(=O)OC(C)=O, barrier 65.0 ± 2.0 kcal/mol
* C=C=O.C[C@H]1O[C@H]1O, barrier 72.8 ± 0.3 kcal/mol

---

**CNCC(NC)C(C)=O**
* C=N.CNC/C=C(/C)O, barrier 59.7 ± 0.6 kcal/mol
* C.CNC1CN(C)C1=O, barrier 88.9 ± 0.7 kcal/mol